Computed reactions and their energies (gas phase, no zero-point energy; relative to separate molecules; closed-shell steps only; from a machine-learned potential, ±0.03 eV)

CC1(F)CCO1.NC[SiH2]O
* CC[C@](C)(F)O[Si@H](O)CN, ΔE = -3.05 eV
* CC[C@](C)(F)O[Si@@H](O)CN, ΔE = -3.09 eV